Calculated reactions, lowest barriers found (gas phase, no zero-point energy; products apart; machine-learned potential)

COC/C(SS)=C(/F)C=O
1. C=C(SS)C(F)C=O.C=O; ΔE 11.9 ± 0.7 kcal/mol, Ea = 51.5 ± 0.7 kcal/mol
2. COCC1(SS)OC=C1F; ΔE 29.3 ± 0.7 kcal/mol, Ea = 51.5 ± 0.7 kcal/mol
3. COCC(=S=S)C(F)C=O; ΔE 7.4 ± 0.7 kcal/mol, Ea = 64.6 ± 2.1 kcal/mol